Computed reactions, easiest found (gas phase, no zero-point energy; machine-learned potential, ±0.5 kcal/mol)

Reactant: OB1[BH2-][NH+]2CCC12
Product: OBC1BNCC1
Reaction energy: -64.5 kcal/mol
Barrier: 30.7 kcal/mol